[1,4] hydrogen shift, calculated (gas phase, electronic energies; closed-shell steps only; ±2 kJ/mol)

barrier in kJ/mol
C#CNCC(C)=O → C=C=[NH+]/C=C(/C)[O-]: 238
N[SiH](F)N=C=O → N/[Si](F)=N/[C]O: 345
C=C1C(C)=CN1S → C=C1C(C)C=[N+]1[S-]: 214
C=C(CO)NSC → CS/[NH+]=C(\C)C[O-]: 218
NNCCC#COP → NNCC/C=[C-]/[O+]=P: 195
N[C@H]1NC=CN[C@@]1(O)S → N[C@H]1[NH+]=CCN[C@@]1(O)[S-]: 119